Easiest reactions found, calculated (electronic energies, gas phase; reactants and products apart; ±2 kJ/mol)

reaction, reaction energy, barrier (kJ/mol)
S=C1NC2CC1=NO2 -> [O-]/N=C1\CC=[NH+]C1=S | -129 | 26
S=C1NC2CC1=NO2 -> SC1=NC2CC1=NO2 | 41 | 188
[BH3-]C([SiH3])C=[N+](C)C -> BC([SiH3])CN(C)C | -41 | 22
[BH3-]C([SiH3])C=[N+](C)C -> B/C=C/N(C)C.[SiH4] | 31 | 75
[BH3-]C([SiH3])C=[N+](C)C -> B/C([SiH3])=C\N(C)C.[H][H] | 55 | 149
C=C[C@@](C)(N)[C@H](O)OO[SiH3] -> C=C[C@@](C)(N)[C@H](O)O[SiH2]O | -451 | 150
C=C[C@@](C)(N)[C@H](O)OO[SiH3] -> C/C=C(/C)N.O=COO[SiH3] | 13 | 200
C=C[C@@](C)(N)[C@H](O)OO[SiH3] -> C=CC(C)(N)C=O.OO[SiH3] | 73 | 219
CC1C=C1O.CC=C(O)O -> C=CC(O)(O)[C@@]1(O)C[C@H]1C | -200 | 130